[4+2] cycloaddition, calculated barrier and reaction energy (electronic energies, gas phase; relative to separate molecules; from a machine-learned potential)

(barrier, reaction energy; kJ/mol)
CC/C(Cl)=C/N.O=NC1=NOC1>>CC[C@]1(Cl)ON=C2CON2[C@H]1N  48 ± 9  -148 ± 9
C=C/C=C1/CO1.N=c1ccsn1F>>N=C1[C@H]2[C@H](CC=C[C@]23CO3)SN1F  69 ± 4  -225 ± 4
C/C=C(\Br)C=O.CC1=CC=NC1>>C[C@H]1N2C=C[C@](C)(C2)[C@]1(Br)C=O  96 ± 4  -24 ± 4
BC(=O)N=C=O.S=CC(Br)C1=NON1>>BC1=NC(=O)N2ON[C@]2([C@@H](Br)C=S)O1  96 ± 4  -3 ± 4
C=C(F)C=N.OC1=CCNO1>>O[C@]12CC(F)=CN[C@H]1CNO2  144 ± 3  -158 ± 3
C=C(F)c1ccno1.Cc1csc(Br)c1>>CC1=CS[C@]2(Br)[C@@H]3C=NOC3=C(F)C[C@H]12  156 ± 4  -8 ± 4
C=CC(=C)F.CC(N)C(=N)N>>C[C@H](N)[C@]1(N)CC(F)=CCN1  161 ± 3  -85 ± 3
C=C(F)c1ccno1.Cc1csc(Br)c1>>C=C(F)[C@]12C=CN(O1)[C@H]1C(C)=CS[C@]12Br  191 ± 4  110 ± 4
C1=NC=CCN=1.CO/C(F)=C\O>>CO[C@@]1(F)[C@H]2C=NC(=NC2)[C@H]1O  198 ± 4  -29 ± 4
CPC(C)=S.Cc1nc(=O)oo1>>CP[C@]1(C)OC2=N[C@@](C)(OO2)S1  219 ± 4  210 ± 4